Computed activation energies (gas phase, electronic energies; closed-shell steps only)

Start: C[BH2-][NH+](C(C)=O)C(=O)O
* CBNC(C)=O.O=C=O.[H][H], barrier 18.3 ± 0.6 kcal/mol
* CBNC(C)=O.O=CO, barrier 26.4 ± 0.7 kcal/mol

Start: C=C(N)[C@@H](N)[C@H](C)CC
* CC[C@@H](C)[C@H](N)C(C)=N, barrier 64.4 ± 0.6 kcal/mol
* C=CN.CC/C(C)=C/N, barrier 83.3 ± 2.1 kcal/mol
* C[C@@H]1CC[C@@](C)(N)[C@H]1N, barrier 89.3 ± 0.6 kcal/mol
* C=C(N)C=N.CCCC, barrier 102.8 ± 0.6 kcal/mol
* CC[C@H]1CC[C@@H](N)[C@H]1N, barrier 121.0 ± 2.2 kcal/mol

Start: CCOC(N)/C=C(/P)N=O
* CCO/C(N)=C/C(P)=N\O, barrier 22.9 ± 0.7 kcal/mol
* CCOC(N)/C=C(/[PH-])[NH+]=O, barrier 30.2 ± 0.7 kcal/mol
* CC=O.N/C=C\C(P)N=O, barrier 40.1 ± 0.7 kcal/mol
* CCOC(N)CC(=P)N=O, barrier 58.5 ± 2.1 kcal/mol